Computed activation energies (gas phase, electronic energies; relative to separate molecules; ±3 kJ/mol)

reactant: NC/C=C/CF.O=C1[C@H]2P[C@@H]12
product: NCC[C@@H](CF)P1[C@@H]2C(=O)[C@@H]21
barrier: 156 kJ/mol

reactant: NC/C=C/CF.O=C1[C@H]2P[C@@H]12
product: N/C=C/[C@@H](CF)[C@]1(O)[C@@H]2P[C@@H]21
barrier: 172 kJ/mol

reactant: NC/C=C/CF.O=C1[C@H]2P[C@@H]12
product: NC[C@@H](CCF)OC1=C2P[C@@H]12
barrier: 228 kJ/mol

reactant: NC/C=C/CF.O=C1[C@H]2P[C@@H]12
product: NC[C@@H](CCF)P1[C@@H]2C(=O)[C@@H]21
barrier: 272 kJ/mol

reactant: CN(O)/C(O)=C/N
product: C/N=C(/O)C(N)O
barrier: 126 kJ/mol